Calculated relative energies of isomers, kJ/mol (gas phase, no zero-point energy; best shapes found; machine-learned potential, ±2 kJ/mol)

COC(C)(S)C(N)=S < COC(C)(S)C(=N)S < CO[C@]1(C)S[C@@]1(N)S
0, 50, 57

C=C(C)C1=CCC(F)S1 < C=C(C)/C=C/CC(F)=S < CC1=C=CCC(F)SC1
0, 58, 132